Reactions found by calculation (gas phase, electronic energies; relative to separate molecules; products apart, ions in contact; machine-learned potential)

C[N:1](O)[CH2:2][N:3]1C[S:4]1 → C[N:1](O)[S:4]C[N:3]=[CH2:2] (rearrangement): broken N1-C2, N3-S4; formed N1-S4; ΔE = -30 ± 2 kJ/mol, barrier 157 ± 9 kJ/mol

CN(O)C[N:1]1S[CH2:2]1 → CN(O)C/[N:1]=[S+]\[CH2-:2] (ring opening): broken N1-C2; ΔE = 46 ± 2 kJ/mol, barrier 196 ± 2 kJ/mol

C1SN1C[N:2]([CH3:1])[OH:3] → C1SN1C[N:2]=[CH2:1].[OH2:3] (loss of water): broken C1-H4, N2-O3; formed O3-H4; ΔE = -88 ± 2 kJ/mol, barrier 259 ± 2 kJ/mol

C[N:1]([OH:2])[CH2:3]N1CS1 → C/[N:1]=[CH:3]\N1CS1.[OH2:2] (loss of water): broken N1-O2, C3-H4; formed O2-H4; ΔE = -98 ± 2 kJ/mol, barrier 264 ± 2 kJ/mol

COC(/C(C)=C(/O)C#[CH:1])=[CH2:2] → COC1=C(C)C(O)=C=[CH:1][CH2:2]1 (ring closure (ring of 6)): formed C1-C2; ΔE = 19 ± 2 kJ/mol, barrier 127 ± 2 kJ/mol

C[SH:3].O=C1C=C[C:1](=[O:2])C=C1C1CCC1 → C[S:3][C:1]1([OH:2])C=CC(=O)C(C2CCC2)=C1 (addition): broken S3-H4; formed C1-S3, O2-H4; ΔE = -31 ± 4 kJ/mol, barrier 143 ± 4 kJ/mol

CS(=O)[C:2]1=[CH:1]C(=O)C=CC1=O.C[N:3]=[N+]=[N-:4] → CS(=O)[C:2]12C(=O)C=CC(=O)[CH:1]1[N:3](C)N=[N:4]2 ([3+2] cycloaddition): formed C1-N3, C2-N4; ΔE = -85 ± 4 kJ/mol, barrier 49 ± 4 kJ/mol

CS(=O)C1=CC(=O)[CH:2]=[CH:1]C1=O.C[N:3]=[N+]=[N-:4] → CS(=O)C1=CC(=O)[CH:2]2[CH:1](C1=O)[N:4]=N[N:3]2C ([3+2] cycloaddition): formed C1-N4, C2-N3; ΔE = -80 ± 4 kJ/mol, barrier 56 ± 4 kJ/mol

CS(=O)C1=CC(=O)[CH:2]=[CH:1]C1=O.C[N:3]=[N+]=[N-:4] → CS(=O)C1=CC(=O)[CH:2]2[CH:1](C1=O)[N:3](C)N=[N:4]2 ([3+2] cycloaddition): formed C1-N3, C2-N4; ΔE = -77 ± 5 kJ/mol, barrier 63 ± 4 kJ/mol

CS(=O)[C:2]1=[CH:1]C(=O)C=CC1=O.C[N:3]=[N+]=[N-:4] → CS(=O)[C:2]12C(=O)C=CC(=O)[CH:1]1[N:4]=N[N:3]2C ([3+2] cycloaddition): formed C1-N4, C2-N3; ΔE = -75 ± 4 kJ/mol, barrier 64 ± 5 kJ/mol

O=C1C=C[C:1](=[O:2])C=C1CF.[SH2:3] → O=C1C=C[C:1]([OH:2])([SH:3])C=C1CF (addition): broken S3-H4; formed C1-S3, O2-H4; ΔE = -22 ± 3 kJ/mol, barrier 134 ± 9 kJ/mol

O=C1C=CC(=[O:1])C=C1CF.[SH2:2] → O=C1C=CC(=[OH+:1])C=C1CF.[SH-:2] (hydrogen transfer between molecules): broken S2-H3; formed O1-H3; ΔE = 123 ± 9 kJ/mol, barrier 137 ± 9 kJ/mol

O=C1C(CF)=CC(=O)[CH:2]=[CH:1]1.[SH2:3] → O=C1C(CF)=CC(=O)[CH2:2][CH:1]1[SH:3] (addition): broken S3-H4; formed C1-S3, C2-H4; ΔE = -64 ± 3 kJ/mol, barrier 209 ± 3 kJ/mol

O=C1C(CF)=CC(=O)[CH:2]=[CH:1]1.[SH2:3] → O=C1C(CF)=CC(=O)[CH:2]([SH:3])[CH2:1]1 (addition): broken S3-H4; formed C1-H4, C2-S3; ΔE = -64 ± 3 kJ/mol, barrier 211 ± 3 kJ/mol

O=C1C=CC(=O)[C:2](CF)=[CH:1]1.[SH2:3] → O=C1C=CC(=O)[C:2](CF)([SH:3])[CH2:1]1 (addition): broken S3-H4; formed C1-H4, C2-S3; ΔE = -55 ± 3 kJ/mol, barrier 217 ± 3 kJ/mol

O=C1C=CC(=O)[C:2](CF)=[CH:1]1.[SH2:3] → O=C1C=CC(=O)[C@@H:2](CF)[C@@H:1]1[SH:3] (addition): broken S3-H4; formed C1-S3, C2-H4; ΔE = -56 ± 3 kJ/mol, barrier 220 ± 3 kJ/mol

CC(C)(C)C1=C[C:1](=[O:2])C=CC1=O.[BrH:3] → CC(C)(C)C1=C[C:1]([OH:2])([Br:3])C=CC1=O (addition): broken Br3-H4; formed C1-Br3, O2-H4; ΔE = -23 ± 4 kJ/mol, barrier 66 ± 4 kJ/mol

CC(C)(C)C1=CC(=O)C=C[C:2]1=[O:1].[BrH:3] → CC(C)(C)C1=CC(=O)C=C[C:2]1([OH:1])[Br:3] (addition): broken Br3-H4; formed O1-H4, C2-Br3; ΔE = -9 ± 4 kJ/mol, barrier 104 ± 4 kJ/mol

CC(C)(C)[C:2]1=[CH:1]C(=O)C=CC1=O.[BrH:3] → CC(C)(C)[C:2]1([Br:3])C(=O)C=CC(=O)[CH2:1]1 (addition): broken Br3-H4; formed C1-H4, C2-Br3; ΔE = -46 ± 4 kJ/mol, barrier 147 ± 4 kJ/mol

CC(C)(C)C1=CC(=O)[CH:2]=[CH:1]C1=O.[BrH:3] → CC(C)(C)C1=CC(=O)[CH2:2][CH:1]([Br:3])C1=O (addition): broken Br3-H4; formed C1-Br3, C2-H4; ΔE = -61 ± 4 kJ/mol, barrier 167 ± 4 kJ/mol

CC(C)(C)[C:2]1=[CH:1]C(=O)C=CC1=O.[BrH:3] → CC(C)(C)[C@@H:2]1C(=O)C=CC(=O)[C@H:1]1[Br:3] (addition): broken Br3-H4; formed C1-Br3, C2-H4; ΔE = -45 ± 4 kJ/mol, barrier 174 ± 4 kJ/mol

CC(C)(C)C1=CC(=O)C=[CH:2][C:1]1=O.[BrH:3] → CC(C)(C)/C(=C/C(=O)C=[CH2:2])[C:1](=O)[Br:3] (two become one): broken C1-C2, Br3-H4; formed C1-Br3, C2-H4; ΔE = 25 ± 4 kJ/mol, barrier 212 ± 4 kJ/mol

CC=[C:1]=N[CH2:2][F:3].ClC1=[N:4][NH:5]CO1 → C/C=[C:1](/N=[CH2:2])[N+:4]1=C(Cl)OC[N-:5]1.[FH:3] (exchange): broken C2-F3, N5-H6; formed C1-N4, F3-H6; ΔE = 55 ± 4 kJ/mol, barrier 88 ± 4 kJ/mol

CS([CH:1](N)[C:2](=O)[OH:3])=[O:4] → C[S+]([CH-:1]N)[OH:4].O=[C:2]=[O:3] (loss of carbon dioxide): broken C1-C2, O3-H5; formed O4-H5; ΔE = 109 ± 2 kJ/mol, barrier 139 ± 2 kJ/mol

C[S:2]([CH:1](N)C(=O)O)=[O:3] → C[S:2][OH:3].[NH2+]=[C:1]=C([O-])O (fragmentation): broken C1-S2, C1-H4; formed O3-H4; ΔE = 214 ± 2 kJ/mol, barrier 199 ± 2 kJ/mol

CS([CH:1](N)C(=O)O)=[O:2] → C[S+](/[C:1](N)=C(\[O-])O)[OH:2] ([1,3] hydrogen shift): broken C1-H3; formed O2-H3; ΔE = 85 ± 2 kJ/mol, barrier 206 ± 2 kJ/mol

NC(C(=O)O)S([CH3:1])=[O:2] → NC(C(=O)O)[S+]([CH2-:1])[OH:2] ([1,3] hydrogen shift): broken C1-H3; formed O2-H3; ΔE = 136 ± 2 kJ/mol, barrier 230 ± 2 kJ/mol